Calculated reactions, lowest barriers found (electronic energies, gas phase; reactants and products apart; closed-shell steps only; machine-learned potential, ±0.7 kcal/mol)

reaction, barrier, reaction energy (kcal/mol)
CC(=O)NC(C)=O.[SiH4] >> CC(=O)N[SiH3].CC=O  58.1  -8.9
COC(=O)NC(C)=O.[SiH4] >> COC(=O)NC(C)O[SiH3]  44.6  -30.8
COC(=O)NC(C)=O.[SiH4] >> COC(NC(C)=O)O[SiH3]  46.1  -21.1
COCNC(C)=O.[SiH4] >> COCNC(C)O[SiH3]  37.3  -24.5
COCNC(C)=O.[SiH4] >> COCNC(C)(O)[SiH3]  64.2  1.3
CN(C)C.NC(=O)CC1CC1 >> CN(C)CC(=O)CC1CC1.N  85.3  10.0
CN(C)C.NC(=O)CC1CC1 >> CC1CC1.CN(C)CC(N)=O  98.8  -2.3
CC(N)=O.CN(C)C >> C.CN(C)C.N=C=O  63.7  13.4
CC(N)=O.CN(C)C >> COC(C)(N)N(C)C  79.4  11.7
CC(N)=O.CN(C)C >> CN(C)CC(C)(N)O  81.8  0.1
CC(N)=O.CN(C)C >> CC(=O)CN(C)C.N  83.0  9.2
C=CCC(N)=O.CN(C)C >> C=CCC(=O)CN(C)C.N  80.5  10.2
CN(C)C.N#CCCC(N)=O >> CN(C)CC(N)(O)CCC#N  83.5  0.6
CN(C)C.NC(=O)CC=O >> CN(C)C.N=C(O)CC=O  11.4  13.0
CN(C)C.COCC(N)=O >> COCC(N)OCN(C)C  73.0  13.5
CN(C)C.COCC(N)=O >> COCC(N)(O)CN(C)C  78.0  0.6
CN(C)C.COCC(N)=O >> CN.COCC(=O)N(C)C  88.8  4.7
CN(C)C.COCNC(C)=O >> C=NC(C)=O.CN(C)C.CO  31.3  28.5
CN(C)C.NC(=O)CCC(=O)O >> CN(C)CC(N)(O)CCC(=O)O  82.0  2.9
CC(=O)CNC(C)=O.CP(C)C >> CC(=O)NCC(C)(O)CP(C)C  75.8  -10.9